Lowest calculated barriers found (gas phase, no zero-point energy; closed-shell steps only; ±0.02 eV)

Reactions of CC1=C(Br)CCNS1

| product | barrier (eV) | reaction energy (eV) |
|---|---|---|
| CC(=S)C(Br)CC=N | 3.07 | 0.13 |
| C=NSC(C)C(=C)Br | 3.11 | 0.89 |
| C=C/C(Br)=C(/C)SN | 3.18 | 0.63 |
| C=C(Br)[C-](C)/[S+]=N\C | 4.35 | 1.75 |